Addition, calculated barrier (electronic energies, gas phase; relative to separate molecules; closed-shell steps only; machine-learned potential)

(barrier; kJ/mol)
C1NOC12N=N2.ClC1=CCSS1 | Cl[C@@]1(N2N[C@]23CNO3)C=CSS1 | 129 ± 9
C#CC(N)C=O.N/C(O)=C(\N)Cl | N=C(O)[C@@](N)(Cl)/C=C/[C@H](N)C=O | 136 ± 4
C=C=NN=C=O.S=C1C=NPC1 | C=C=NNC(=O)Sc1cn[pH]c1 | 108 ± 4
C#CC(N)C=O.N/C(O)=C(\N)Cl | NC(=O)[C@@](N)(Cl)/C=C/[C@@H](N)C=O | 99 ± 4
CC1=C(Br)CP1.CCC1=NCC1 | CC[C@@]1([C@@]2(Br)CP[C@@H]2C)CC=N1 | 169 ± 4
COC(S)OC.O=N/C(Cl)=C/O | CO[C@@H](S)OC[C@@H](O)/C(Cl)=N\O | 176 ± 4
C/C(C=S)=C\N.FC1CC1=S | C/C(=C/SC1(F)CC1=S)CN | 215 ± 3
CSN=C=C=S.OC1=CCC=C1 | CSN=C=CSC1(O)C=CC=C1 | 79 ± 9
C#CC(=C)OC.CC1ON[SiH2]1 | C=C=C(C[Si@@H]1NO[C@@H]1C)OC | 129 ± 3
C/C=C\Cl.NSC(O)C=O | C/C(=C\Cl)[C@@H](O)[C@@H](O)SN | 293 ± 3
CC/C=C/CN1NO1.O=NP1C=C1 | C/C=C/[C@@H](CN1NO1)[C@@H]1CP1N=O | 113 ± 9
ClC1C=CC=C1.NC=C=CS | N/C=C(\C=S)[C@@H]1C=C[C@H](Cl)C1 | 84 ± 3
C=C(P)/C=C/S.FC1=CC(Cl)O1 | F[C@@]1(CC(=P)/C=C/S)C[C@@H](Cl)O1 | 107 ± 4
C=C(N)SC=N.CSC(C)N | CS[C@@](C)(N)C[C@@H](N)SC=N | 369 ± 3
C/N=c1\[nH]onc1C.ClC#CC1NN1 | C=NC1(/C(=C/Cl)C2NN2)NON=C1C | 161 ± 4
C=C(S)NO.NCC#CBr | NC/C=C(\Br)CC(=S)NO | 87 ± 3
C=C1SN2OC12.N/C=C(\O)PCl | C[C@@]1([C@H](N)C(=O)PCl)SN2O[C@@H]21 | 115 ± 4
C/N=C(/C)CS.C=NC(=O)F | C/N=C(\CS)CC/N=C(\O)F | 191 ± 3
ClC1(Cl)C=C1.FCC1(S)CO1 | FC[C@@]1(S[C@@H]2CC2(Cl)Cl)CO1 | 178 ± 3
CNCC(C)=O.FC1=C(Cl)S1 | CN/C=C(\C)O[C@@]1(Cl)S[C@@H]1F | 111 ± 3
NC(=O)C(=O)Cl.O=C=C(Cl)C=O | NC(OC(=O)C(Cl)=C=O)C(=O)Cl | 116 ± 4
C/C(S)=C1/CP1.CC/C(S)=C/S | CC[C@@](S)(C=S)[C@]1([C@@H](C)S)CP1 | 115 ± 4
FC1=C[C@@H]2S[C@H]12.S/C=N\OCCl | F[C@@]1(N(C=S)OCCl)C[C@@H]2S[C@@H]21 | 142 ± 4
BNC(=C)C.CC1(Br)C=C1F | BNC(=C)C[C@@]1(F)C[C@@]1(C)Br | 75 ± 3
C/C(F)=C(/C)S.NOC1=CCP1 | CC(=S)[C@@](C)(F)[C@@]1(ON)CCP1 | 80 ± 4